Computed reactions, easiest found (electronic energies, gas phase; products apart; ±0.6 kcal/mol)

C=C(N)C1=C(C)B1

| product | barrier (kcal/mol) | reaction energy (kcal/mol) |
|---|---|---|
| C=C1B/C1=C(/C)N | 46.9 | +18.6 |
| C=CC1=[BH-][NH2+]C1=C | 63.2 | +3.3 |
| CC(=N)C1=C(C)B1 | 64.4 | -1.8 |
| CC1=C2B1C2(C)N | 90.1 | +29.9 |

C#CN(BCC)CC

| product | barrier (kcal/mol) | reaction energy (kcal/mol) |
|---|---|---|
| C=C=[N+](/[BH-]=C/C)CC | 49.4 | +33.4 |
| BN(C#C)CC.C=C | 49.7 | +34.2 |
| CC[N+]1=C2C[B-]21CC | 51.9 | +17.4 |
| C=C.C=C=NBCC | 52.2 | +11.2 |
| C=C1CCBN1CC | 73.2 | -40.1 |
| C#CNBCC.C=C | 86.2 | +21.8 |

C#CC(=C=C(N)OC)ONC

| product | barrier (kcal/mol) | reaction energy (kcal/mol) |
|---|---|---|
| C#CC(=O)/C=C(\N)OC.C=N | 30.4 | -56.7 |
| C#CC(=O)/C=C(/N)OC.C=N | 34.7 | -46.0 |
| C#CC(C#CN)ONC.C=O | 61.5 | +26.2 |
| C#CC(=C=C=N)ONC.CO | 63.6 | +23.9 |